Calculated start, saddle point and product (gas phase, no zero-point energy; from a machine-learned potential, ±2 kJ/mol)

CC1=C(O)N(C)O1 → C/N=C(\O)C(C)=O (ring opening)

Start (Å)
C -2.259 -0.467 0.390
C -0.866 -0.027 0.209
O -0.012 0.282 1.281
N 0.984 0.750 0.283
C 2.156 -0.104 0.396
C 0.032 0.334 -0.710
O 0.197 0.364 -2.046
H -2.719 -0.608 -0.585
H -2.828 0.279 0.943
H -2.305 -1.409 0.935
H 1.880 -1.161 0.397
H 2.790 0.112 -0.462
H 2.694 0.149 1.306
H 0.152 1.276 -2.347

Saddle point (Å), 76 kJ/mol above the start
C -2.398 -0.380 0.411
C -0.939 -0.141 0.422
O -0.244 0.026 1.555
N 0.998 0.709 0.313
C 2.311 0.094 0.189
C 0.004 0.158 -0.503
O 0.145 -0.069 -1.830
H -2.762 -0.417 -0.613
H -2.902 0.430 0.940
H -2.652 -1.314 0.908
H 2.272 -0.976 -0.016
H 2.836 0.600 -0.625
H 2.861 0.290 1.106
H 0.368 0.757 -2.269

Product (Å), -262 kJ/mol from the start
C -2.410 -0.122 0.303
C -1.097 0.074 1.006
O -1.006 0.316 2.184
N 1.272 0.373 0.578
C 2.409 0.248 -0.317
C 0.156 -0.038 0.154
O -0.114 -0.589 -1.063
H -2.482 0.551 -0.550
H -3.217 0.063 1.004
H -2.475 -1.136 -0.090
H 2.606 -0.796 -0.579
H 2.262 0.816 -1.240
H 3.294 0.640 0.174
H 0.699 -0.635 -1.575

Changing bonds at start, saddle and product (Å; atoms numbered as listed): O3–N4 1.49, 1.88, 2.79


CN1COC1(N)O → CN(CO)C(N)=O

Start (Å)
C -0.402 -0.014 -1.625
N -0.617 0.423 -0.261
C -1.343 -0.456 0.645
O -0.360 -0.260 1.666
C 0.497 0.382 0.690
N 1.640 -0.371 0.320
O 0.954 1.611 1.088
H 0.323 0.638 -2.102
H -0.036 -1.045 -1.690
H -1.343 0.061 -2.168
H -1.384 -1.499 0.311
H -2.332 -0.111 0.942
H 1.491 -1.353 0.494
H 2.441 -0.056 0.847
H 0.188 2.190 1.106

Saddle point (Å), 98 kJ/mol above the start
C 1.426 0.644 0.385
N 0.133 0.035 0.625
C -1.032 0.954 0.657
O -1.873 0.380 -0.261
C -0.330 -0.907 -0.286
N 0.430 -1.243 -1.324
O -1.190 -1.865 0.060
H 2.208 -0.112 0.353
H 1.640 1.312 1.215
H 1.451 1.243 -0.536
H -0.664 1.954 0.371
H -1.451 1.021 1.669
H 0.105 -1.992 -1.907
H 1.090 -0.588 -1.699
H -1.974 -1.305 0.272

Product (Å), -135 kJ/mol from the start
C 1.143 0.971 -0.167
N 0.128 0.072 0.346
C -1.032 0.621 1.014
O -2.091 0.922 0.140
C -0.070 -1.171 -0.198
N 0.960 -1.684 -0.949
O -1.093 -1.810 0.009
H 2.129 0.513 -0.099
H 1.158 1.863 0.451
H 0.954 1.274 -1.200
H -0.736 1.552 1.485
H -1.351 -0.095 1.768
H 0.699 -2.499 -1.473
H 1.615 -1.067 -1.390
H -2.442 0.070 -0.142

Bond lengths, start to saddle to product (Å; atoms in order): O4–C5 1.45, 2.01, 2.93; O7–H15 0.96, 0.99, 2.32; O4–H15 2.57, 1.77, 0.96